Computed reactant, transition state and product (gas phase, no zero-point energy; ±0.6 kcal/mol)

C=C(S)C1(O)OC=C1N → C=C(S)/C(O)=C(/N)C=O (ring opening)

Reactant (Å):
C -0.245 2.213 -0.979
C -0.662 0.984 -0.665
S -1.728 0.098 -1.752
C -0.137 0.256 0.543
O 0.481 1.152 1.382
O -1.202 -0.510 1.229
C -0.451 -1.673 0.926
C 0.557 -1.071 0.294
N 1.784 -1.337 -0.291
H 0.476 2.720 -0.356
H -0.626 2.717 -1.855
H -2.378 -0.561 -0.785
H 0.879 0.644 2.096
H -0.801 -2.653 1.199
H 1.904 -2.304 -0.550
H 1.962 -0.741 -1.086

Transition state (Å), 15.8 kcal/mol above it:
C -0.489 2.427 -0.812
C -0.691 1.109 -0.664
S -1.784 0.280 -1.771
C 0.120 0.347 0.310
O 0.861 1.125 1.079
O -1.453 -0.719 1.097
C -0.632 -1.648 0.672
C 0.496 -1.065 0.203
N 1.844 -1.447 0.023
H 0.255 2.945 -0.226
H -1.065 2.987 -1.533
H -2.408 -0.425 -0.817
H 1.493 0.555 1.537
H -0.916 -2.698 0.694
H 2.067 -2.305 0.502
H 2.114 -1.532 -0.947

Product (Å), at -24.5 kcal/mol:
C -0.850 2.455 -0.214
C -0.712 1.217 -0.694
S -1.720 0.663 -2.037
C 0.438 0.398 -0.251
O 1.607 1.039 -0.367
O -1.909 -1.342 0.383
C -0.747 -1.660 0.553
C 0.432 -0.866 0.261
N 1.733 -1.386 0.592
H -0.143 2.848 0.504
H -1.665 3.084 -0.537
H -2.186 -0.430 -1.416
H 2.265 0.401 -0.026
H -0.507 -2.651 0.984
H 1.807 -1.634 1.569
H 1.971 -2.201 0.045

Changing bonds at start, saddle and product (Å; atoms numbered as listed): C4-O6 1.48, 2.06, 2.99